Computed reactions and barriers (electronic energies, gas phase; products apart; closed-shell steps only)

reactant: CC[C:1](=[NH:2])[C:3](C)(Cl)N=[O:4]
product: C/[C:3](Cl)=N\[OH:4].CC[C:1]#[N:2]
bonds: broken C1–C3, N2–H5; formed O4–H5
barrier: 110 ± 3 kJ/mol
reaction energy: -47 ± 3 kJ/mol

reactant: CCC(=N)[C:1](Cl)([CH3:2])[N:3]=O
product: CCC(=N)[C:1](Cl)=[CH2:2].O=[NH:3]
bonds: broken C1–N3, C2–H4; formed N3–H4
barrier: 191 ± 3 kJ/mol
reaction energy: +107 ± 9 kJ/mol

reactant: C[CH2:1][C:2](=N)[C:3](C)(Cl)N=[O:4]
product: C/[C:3](Cl)=N/[OH:4].C[CH:1]=[C:2]=N
bonds: broken C1–H5, C2–C3; formed O4–H5
barrier: 212 ± 3 kJ/mol
reaction energy: +58 ± 3 kJ/mol

reactant: C[CH2:1][C:2](=N)[C:3](C)(Cl)N=[O:4]
product: C/[C:3](Cl)=N\[OH:4].C[CH:1]=[C:2]=N
bonds: broken C1–H5, C2–C3; formed O4–H5
barrier: 226 ± 3 kJ/mol
reaction energy: +68 ± 3 kJ/mol

reactant: CC1=NC(=[O:1])C(=S)C2(C)C1=[CH:2]2
product: CC1=C2[C@@]3(C)C(=S)C(=N1)[O:1][C@@H:2]23
bonds: formed O1–C2
barrier: 210 ± 3 kJ/mol
reaction energy: +206 ± 9 kJ/mol

reactant: CC1=NC(=O)C(=S)[C:1]2([CH3:2])C1=[CH:3]2
product: CC1=NC(=O)C(=S)[C:1](=[CH2:2])C1=[CH2:3]
bonds: broken C1–C3, C2–H4; formed C3–H4
barrier: 311 ± 3 kJ/mol
reaction energy: -168 ± 3 kJ/mol

reactant: CC12C=C1C([CH3:1])=NC(=[O:2])C2=S
product: CC12C=C1C(=[CH2:1])N=C([OH:2])C2=S
bonds: broken C1–H3; formed O2–H3
barrier: 324 ± 3 kJ/mol
reaction energy: +7 ± 3 kJ/mol

reactant: CCC(C)(C)[CH:1]([CH3:2])[SiH2:3]N
product: CCC(C)(C)[CH:1]=[CH2:2].N[SiH3:3]
bonds: broken C1–Si3, C2–H4; formed Si3–H4
barrier: 295 ± 3 kJ/mol
reaction energy: +119 ± 3 kJ/mol

reactant: CCC(C)(C)[CH:1](C)[SiH2:2][NH2:3]
product: CCC(C)(C)[CH2:1]C.[SiH2:2]=[NH:3]
bonds: broken C1–Si2, N3–H4; formed C1–H4
barrier: 363 ± 3 kJ/mol
reaction energy: +200 ± 3 kJ/mol

reactant: CC[C:1](C)([CH3:2])[CH:3](C)[SiH2]N
product: CC[C:1](C)=[CH2:2].C[CH2:3][SiH2]N
bonds: broken C1–C3, C2–H4; formed C3–H4
barrier: 432 ± 3 kJ/mol
reaction energy: +80 ± 3 kJ/mol

reactant: CC([SiH2]N)[C:2](C)([CH2:1]C)[CH3:3]
product: CC([SiH2]N)[C:2](C)=[CH2:3].C[CH3:1]
bonds: broken C1–C2, C3–H4; formed C1–H4
barrier: 461 ± 3 kJ/mol
reaction energy: +74 ± 3 kJ/mol

reactant: CC([SiH2]N)[C:2](C)([CH2:1]C)[CH3:3]
product: CC([SiH2]N)/[C:2](C)=[CH:1]/C.[CH4:3]
bonds: broken C1–H4, C2–C3; formed C3–H4
barrier: 468 ± 3 kJ/mol
reaction energy: +65 ± 3 kJ/mol

reactant: N=[N:1][CH2:2]C(C(=O)Br)=[S:3]
product: N=[N:1][S:3]C(C(=O)Br)=[CH2:2]
bonds: broken N1–C2; formed N1–S3
barrier: 134 ± 9 kJ/mol
reaction energy: +2 ± 2 kJ/mol

reactant: S=C(CN=[NH:1])[C:2](Br)=[O:3]
product: S=C1CN=[N:1][C:2]1(Br)[OH:3]
bonds: broken N1–H4; formed N1–C2, O3–H4
barrier: 163 ± 2 kJ/mol
reaction energy: -29 ± 2 kJ/mol

reactant: S=C([CH2:2]N=[NH:1])[C:3](Br)=[O:4]
product: S=C1[CH:2]=N[NH:1][C:3]1(Br)[OH:4]
bonds: broken C2–H5; formed N1–C3, O4–H5
barrier: 179 ± 2 kJ/mol
reaction energy: -79 ± 2 kJ/mol